Calculated start, saddle point and product (gas phase, no zero-point energy; from a machine-learned potential, ±0.6 kcal/mol)

C=C1C[C@@H](C)[C@@H](N)C=C1C → C=C1C[C@@H](C)[C@H]2N[C@H]2[C@@H]1C

Start (Å)
C -0.45 1.02 2.53
C -0.28 0.43 1.33
C 1.03 0.52 0.59
C 0.81 0.69 -0.90
C 2.12 0.90 -1.65
C 0.00 -0.50 -1.45
N 0.73 -1.76 -1.62
C -1.20 -0.77 -0.59
C -1.35 -0.34 0.67
C -2.60 -0.63 1.44
H -1.38 0.95 3.07
H 0.35 1.58 2.98
H 1.63 1.33 0.99
H 1.60 -0.41 0.76
H 0.18 1.57 -1.04
H 2.61 1.82 -1.30
H 1.95 0.99 -2.72
H 2.81 0.08 -1.48
H -0.35 -0.23 -2.45
H 1.53 -1.65 -2.22
H 1.06 -2.10 -0.72
H -1.97 -1.38 -1.04
H -2.38 -1.16 2.37
H -3.27 -1.25 0.85
H -3.13 0.29 1.70

Saddle point (Å), 81.1 kcal/mol above the start
C -0.47 0.97 2.46
C -0.20 0.43 1.27
C 1.06 0.75 0.52
C 0.84 0.91 -0.98
C 2.17 0.96 -1.72
C -0.04 -0.20 -1.52
N 0.32 -1.60 -1.22
C -1.28 -0.47 -0.77
C -1.08 -0.59 0.63
C -2.17 -1.22 1.46
H -1.36 0.71 3.03
H 0.20 1.69 2.90
H 1.53 1.64 0.93
H 1.76 -0.09 0.67
H 0.30 1.85 -1.15
H 2.81 1.75 -1.34
H 2.02 1.13 -2.79
H 2.70 0.01 -1.61
H -0.21 -0.07 -2.59
H 0.81 -2.05 -1.99
H -0.17 -1.45 0.15
H -2.14 -0.90 -1.28
H -1.76 -1.65 2.37
H -2.66 -2.01 0.90
H -2.93 -0.49 1.76

Product (Å), 15.9 kcal/mol from the start
C -0.55 1.08 2.25
C -0.09 0.26 1.29
C 1.19 0.54 0.57
C 0.91 0.93 -0.89
C 2.19 1.08 -1.68
C -0.01 -0.07 -1.54
N 0.38 -1.48 -1.39
C -0.84 -0.99 -0.72
C -0.83 -0.96 0.80
C -2.24 -1.11 1.35
H -1.50 0.91 2.75
H 0.02 1.94 2.56
H 1.74 1.34 1.06
H 1.81 -0.36 0.57
H 0.38 1.89 -0.87
H 2.85 1.82 -1.23
H 1.99 1.40 -2.71
H 2.72 0.12 -1.72
H -0.41 0.23 -2.50
H 0.14 -2.00 -2.22
H -0.24 -1.83 1.11
H -1.78 -1.31 -1.16
H -2.24 -1.17 2.43
H -2.69 -2.02 0.96
H -2.87 -0.27 1.05

Bond lengths, start to saddle to product (Å; atoms in order): N7-H21 1.01, 1.46, 2.60; N7-C8 2.40, 2.01, 1.47; C9-H21 3.29, 1.34, 1.10


C[C@H]1CC=N[C@@H](O)C1 → CC(CC=N)CC=O

Start (Å)
C 0.31 -1.49 -1.69
C -0.08 -0.80 -0.39
C 1.07 -0.77 0.60
C 0.87 0.24 1.70
N -0.04 1.12 1.77
C -1.01 1.22 0.69
O -1.31 2.58 0.49
C -0.56 0.63 -0.62
H -0.53 -1.55 -2.37
H 0.67 -2.50 -1.50
H 1.11 -0.94 -2.18
H -0.91 -1.36 0.07
H 2.00 -0.51 0.08
H 1.25 -1.75 1.05
H 1.59 0.22 2.52
H -1.91 0.69 1.04
H -1.27 2.99 1.36
H -1.37 0.66 -1.34
H 0.26 1.24 -1.01

Saddle point (Å), 43.6 kcal/mol above the start
C 0.32 -1.55 -1.61
C -0.11 -0.78 -0.37
C 1.07 -0.64 0.60
C 0.86 0.43 1.62
N -0.23 1.09 1.68
C -1.23 1.25 0.54
O -1.27 2.59 0.63
C -0.65 0.61 -0.71
H -0.53 -1.71 -2.28
H 0.73 -2.53 -1.35
H 1.08 -1.00 -2.16
H -0.90 -1.34 0.14
H 1.98 -0.38 0.05
H 1.29 -1.58 1.10
H 1.65 0.68 2.31
H -2.15 0.72 0.84
H -0.50 2.23 1.80
H -1.42 0.55 -1.48
H 0.15 1.26 -1.08

Product (Å), 11.7 kcal/mol from the start
C 0.27 -1.71 -1.34
C -0.11 -0.64 -0.32
C 1.13 -0.15 0.42
C 0.88 0.46 1.77
N -0.25 0.39 2.35
C -1.34 1.59 -0.13
O -0.93 2.72 -0.13
C -0.82 0.51 -1.04
H -0.61 -2.06 -1.88
H 0.73 -2.57 -0.85
H 0.97 -1.31 -2.07
H -0.80 -1.07 0.41
H 1.68 0.57 -0.19
H 1.82 -0.98 0.58
H 1.74 0.96 2.23
H -2.15 1.29 0.56
H -0.22 0.85 3.25
H -1.68 0.10 -1.58
H -0.15 0.97 -1.76

Bond lengths, start to saddle to product (Å; atoms in order): N5-C6 1.46, 1.53, 2.96; O7-H17 0.96, 1.45, 3.93; N5-H17 2.28, 1.17, 1.02


C=CO[C@@H](C)[C@H](C)CO → C=CC(C)CO.CC=O (loss of acetaldehyde)

Start (Å)
C 1.65 2.71 -1.14
C 0.80 1.83 -0.61
O 1.25 0.75 0.09
C 0.25 -0.02 0.79
C -0.56 0.85 1.73
C -0.59 -0.86 -0.18
C -1.59 -1.72 0.59
C 0.29 -1.77 -1.04
O 1.05 -1.10 -2.02
H 1.26 3.53 -1.72
H 2.71 2.62 -1.00
H -0.27 1.91 -0.74
H 0.86 -0.71 1.38
H -1.06 0.24 2.48
H -1.32 1.43 1.20
H 0.11 1.55 2.24
H -1.14 -0.19 -0.85
H -2.13 -2.37 -0.09
H -2.31 -1.11 1.13
H -1.07 -2.35 1.32
H -0.35 -2.46 -1.59
H 0.93 -2.37 -0.38
H 1.58 -0.43 -1.56

Saddle point (Å), 43.5 kcal/mol above the start
C 1.09 2.84 -0.49
C 1.09 1.70 -1.29
O 1.56 0.60 -0.87
C 0.22 -0.07 0.74
C -0.26 1.15 1.25
C -0.68 -1.04 0.05
C -1.37 -1.86 1.16
C 0.02 -2.01 -0.90
O 0.36 -1.44 -2.14
H 0.65 3.75 -0.86
H 1.83 2.92 0.29
H 0.48 1.70 -2.20
H 1.15 -0.46 1.12
H -1.33 1.30 1.19
H 0.16 2.05 0.43
H 0.20 1.51 2.16
H -1.44 -0.50 -0.51
H -2.07 -2.56 0.73
H -1.90 -1.22 1.86
H -0.63 -2.43 1.73
H -0.65 -2.84 -1.11
H 0.90 -2.42 -0.40
H 0.97 -0.71 -1.93

Product (Å), 0.7 kcal/mol from the start
C 1.83 3.31 -0.94
C 1.40 1.90 -1.18
O 2.11 0.94 -1.02
C -0.35 -0.33 1.13
C -0.78 0.93 1.30
C -1.08 -1.38 0.36
C -1.51 -2.52 1.28
C -0.21 -1.94 -0.76
O 0.14 -0.99 -1.74
H 1.76 3.87 -1.87
H 2.84 3.34 -0.55
H 0.36 1.76 -1.53
H 0.58 -0.63 1.60
H -1.70 1.27 0.85
H 1.14 3.78 -0.23
H -0.21 1.64 1.88
H -1.96 -0.93 -0.10
H -2.04 -3.29 0.72
H -2.17 -2.15 2.07
H -0.64 -2.98 1.76
H -0.76 -2.73 -1.28
H 0.69 -2.41 -0.33
H 0.90 -0.48 -1.42

Bond lengths, start to saddle to product (Å; atoms in order): O3-C4 1.44, 2.20, 3.51; C5-H15 1.09, 1.29, 3.76; C1-H15 3.99, 1.53, 1.09